Loss of water, calculated (gas phase, electronic energies; closed-shell steps only; from a machine-learned potential, ±3 kJ/mol)

barrier in kJ/mol
CC(=O)N(N)P(C)O → C=PN(N)C(C)=O.O: 308
C=CC(O)O/C=C\C(=O)OC → C=C=CO/C=C\C(=O)OC.O: 358
C=C(CN)[C@H](CP)[C@H](C)O → C=CC(CP)C(=C)CN.O: 305
OC1(O)OCNCC1=S → O.O=C1OCNCC1=S: 186
CO[C@H]1CC[C@@H](O)NN1 → COC1CCC=NN1.O: 248
O=CC1(O)CCCCO1 → O.O=C=C1CCCCO1: 346